Addition, calculated barrier and reaction energy (gas phase, electronic energies; relative to separate molecules; machine-learned potential, ±3 kJ/mol)

barrier, reaction energy in kJ/mol
- BO.O=C/C=C/c1cccs1 → O=CC(BO)/C=C1\CC=CS1: 140, -37
- C=CC(=C)C.N#C/C=C\C=O → C=C=C(C)CC(C#N)CC=O: 151, -42
- F.O=C/C=C\B(O)O → O=CCC(F)B(O)O: 197, -34
- CS/C=C\C=O.Cl → CSCC(Cl)C=O: 203, -49
- CN.Nc1ccc(/C=C/C=O)cc1 → CNC(C=O)Cc1ccc(N)cc1: 207, -48
- C#N.NCc1ccc(F)cc1 → N=CC1C=C(F)C=C/C1=C/N: 212, +39